Computed reactions and barriers (electronic energies, gas phase; products apart; closed-shell steps only; machine-learned potential)

CC[C@@:1]12S[O:6][C@H:5](C)[N:4](C)[C@H:3]1[O:2]2>>C/[N:4]=[CH:5]/C.CC[C:1](=S=[O:6])[CH:3]=[O:2]
broken C1–O2, C3–N4, C5–O6
ΔE -193 ± 3 kJ/mol   barrier 43 ± 3 kJ/mol

CC[C@:1]12[O:2][C@@H:3]1N(C)[C@@H](C)O[S:4]2>>CC[C:1](=[O:2])[C@@H:3]1N(C)[C@@H](C)O[S:4]1
broken C1–S4, O2–C3; formed C3–S4
ΔE -294 ± 3 kJ/mol   barrier 67 ± 3 kJ/mol

---

CC1[C:2](=[CH2:1])/[C:3]1=C/Cl>>CC([C:2]#[CH:1])/[CH:3]=C/Cl
broken C1–H4, C2–C3; formed C3–H4
ΔE -44 ± 2 kJ/mol   barrier 310 ± 9 kJ/mol

---

CC[CH:1](N)[CH2:2][F:3]>>CC[C:1](N)=[CH2:2].[FH:3]
broken C1–H4, C2–F3; formed F3–H4
ΔE +31 ± 2 kJ/mol   barrier 274 ± 2 kJ/mol

CC[CH:1]([NH2:2])[CH2:3]F>>CC/[CH:1]=[CH:3]\F.[NH3:2]
broken C1–N2, C3–H4; formed N2–H4
ΔE +68 ± 2 kJ/mol   barrier 314 ± 2 kJ/mol

C[CH2:1][CH:2](CF)[NH2:3]>>C/[CH:1]=[CH:2]/CF.[NH3:3]
broken C1–H4, C2–N3; formed N3–H4
ΔE +68 ± 2 kJ/mol   barrier 328 ± 2 kJ/mol

CC[CH:1](CF)[NH2:2]>>CC[C:1](CF)=[NH:2].[H:3][H:4]
broken C1–H3, N2–H4; formed H3–H4
ΔE +127 ± 2 kJ/mol   barrier 438 ± 2 kJ/mol

C[CH2:1][CH:2](CF)[NH2:3]>>C[CH3:1].FC[CH:2]=[NH:3]
broken C1–C2, N3–H4; formed C1–H4
ΔE +88 ± 2 kJ/mol   barrier 441 ± 2 kJ/mol

CC[CH:1]([NH2:2])[CH2:3]F>>CC[CH:1]=[NH:2].F[CH3:3]
broken C1–C3, N2–H4; formed C3–H4
ΔE +90 ± 2 kJ/mol   barrier 452 ± 2 kJ/mol